Addition, calculated (gas phase, electronic energies; relative to separate molecules; closed-shell steps only)

(reaction energy, barrier; kcal/mol)
CP(C)C1=CC1.c1c[nH]cn1 → CP(C)C1=C[C@@H]1[C@H]1N=CCN1: 0.6 ± 0.8, 66.2 ± 0.8
COCC(=O)O.S/C=C1\NP1 → COC[C@@H](O)O[C@]1(C=S)NP1: -1.9 ± 0.8, 49.7 ± 0.8
CP(C)C1=CC1.Oc1ccccc1 → CP(C)C1(C2CC=CC=C2O)C=C1: 12.6 ± 0.9, 48.2 ± 0.9
C=P.OC1=CC1 → CPC1CC1=O: -53.6 ± 0.4, 6.5 ± 0.5
C=CC(=C)OC.[SiH3]C1=CC1 → C=CC(C)(OC)C1([SiH3])C=C1: -11.0 ± 0.7, 43.9 ± 0.7
C1=C(c2cccs2)C1.O → OC1C=CSC1=C1CC1: -4.6 ± 0.7, 57.4 ± 0.8
Fc1ccc(C2=CC2)cc1.S → FC1=CC=C(C2=CC2)CC1S: 10.2 ± 0.8, 58.4 ± 0.8
Cl.FC(F)(F)C1=CC1 → FC(F)(F)[C@@H]1C[C@H]1Cl: -46.3 ± 0.6, 37.8 ± 0.6
C1=C(c2ccco2)C1.NO → NOC1(c2ccco2)CC1: -37.6 ± 0.7, 42.8 ± 0.7
CC1=CC1.c1cc[nH]c1 → CC1(C2C=CN=C2)CC1: -30.7 ± 0.6, 39.6 ± 0.6
C=C1C=C(O)C1.C[C@@H]1C[C@H](N)N1 → C[C@@H]1C[C@H](NC[C@H]2C=C(O)C2)N1: -14.6 ± 0.8, 58.5 ± 0.9
BO.Cc1ccc(C2=CC2)cc1 → Cc1ccc([C@@H]2C[C@H]2BO)cc1: -58.5 ± 0.8, 9.7 ± 0.8
COc1ccc(C2=CC2)cc1.O → COc1ccc([C@@H]2C[C@H]2O)cc1: -31.6 ± 0.5, 49.4 ± 0.5
C=P.OCCC1=CC1 → PCOCCC1=CC1: -13.3 ± 0.6, 37.3 ± 0.6
C[C@@H](N)[C@@H](C)P.O=C=C(O)N=O → C[C@@H](N)[C@@H](C)P/[N+]([O-])=C(/O)C=O: -42.0 ± 0.9, 12.5 ± 0.8